Easiest reactions found, calculated (gas phase, electronic energies; products apart)

reactant: COC1C=CN=CO1
product: CO/C=C\C=N/C=O
reaction energy: +8.0 ± 0.6 kcal/mol
barrier: 28.7 ± 0.6 kcal/mol

reactant: COC1C=CN=CO1
product: COC1=CC=NCO1
reaction energy: +0.9 ± 0.6 kcal/mol
barrier: 50.8 ± 0.6 kcal/mol

reactant: COC1C=CN=CO1
product: C1=COC=NC1.C=O
reaction energy: +18.5 ± 0.6 kcal/mol
barrier: 53.4 ± 0.6 kcal/mol

reactant: COC1C=CN=CO1
product: COC1N=CC=CO1
reaction energy: +2.2 ± 0.6 kcal/mol
barrier: 60.7 ± 0.6 kcal/mol

---

reactant: COC(=S)/C(N)=C(/C)O
product: COC1(S)OC(C)=C1N
reaction energy: +36.3 ± 0.6 kcal/mol
barrier: 54.5 ± 0.6 kcal/mol

reactant: COC(=S)/C(N)=C(/C)O
product: COC(=S)C(N)C(C)=O
reaction energy: +1.2 ± 0.6 kcal/mol
barrier: 64.3 ± 0.6 kcal/mol

reactant: COC(=S)/C(N)=C(/C)O
product: CO[C@@H]1S[C@@]1(N)C(C)=O
reaction energy: +11.9 ± 0.6 kcal/mol
barrier: 70.1 ± 2.1 kcal/mol

reactant: COC(=S)/C(N)=C(/C)O
product: COC(S)C(=N)C(C)=O
reaction energy: +10.9 ± 0.6 kcal/mol
barrier: 73.0 ± 2.1 kcal/mol

---

reactant: O=C=N[C@]12C[C@H]1C2
product: C=CC(=C)N=C=O
reaction energy: -31.9 ± 0.5 kcal/mol
barrier: 40.7 ± 0.5 kcal/mol

reactant: O=C=N[C@]12C[C@H]1C2
product: O=C/N=C1\C=CC1
reaction energy: -5.5 ± 0.5 kcal/mol
barrier: 56.5 ± 0.5 kcal/mol

reactant: O=C=N[C@]12C[C@H]1C2
product: O=C1CC2CC2=N1
reaction energy: +11.6 ± 0.5 kcal/mol
barrier: 62.0 ± 0.5 kcal/mol

---

reactant: CC(C)(S)C(=C=N)C1CO1
product: CC(C)(S)/C(C#N)=C/CO
reaction energy: -36.6 ± 0.7 kcal/mol
barrier: 40.0 ± 0.7 kcal/mol

reactant: CC(C)(S)C(=C=N)C1CO1
product: CC(C)=C(C#N)C1CO1.S
reaction energy: -6.1 ± 0.7 kcal/mol
barrier: 40.5 ± 0.7 kcal/mol

reactant: CC(C)(S)C(=C=N)C1CO1
product: CC1(C)S[NH2+][C-]=C1C1CO1
reaction energy: +40.5 ± 0.7 kcal/mol
barrier: 43.4 ± 0.7 kcal/mol

reactant: CC(C)(S)C(=C=N)C1CO1
product: CC(C)(S)/C(C=N)=C/C=O
reaction energy: -28.2 ± 0.7 kcal/mol
barrier: 43.6 ± 0.7 kcal/mol

reactant: CC(C)(S)C(=C=N)C1CO1
product: CC1(C)S[C@@]1(C=N)[C@H]1CO1
reaction energy: -9.2 ± 0.7 kcal/mol
barrier: 49.0 ± 2.1 kcal/mol

reactant: CC(C)(S)C(=C=N)C1CO1
product: CC(C)=S.N=C=CC1CO1
reaction energy: +20.4 ± 0.7 kcal/mol
barrier: 50.3 ± 0.7 kcal/mol

reactant: CC(C)(S)C(=C=N)C1CO1
product: CC1(C)SC(=N)[C@@H]1[C@@H]1CO1
reaction energy: -19.1 ± 0.7 kcal/mol
barrier: 53.6 ± 0.7 kcal/mol

reactant: CC(C)(S)C(=C=N)C1CO1
product: CC(C)(S)[C@@H](C#N)[C@H]1CO1
reaction energy: -23.8 ± 0.7 kcal/mol
barrier: 67.5 ± 0.7 kcal/mol

---

reactant: CC/C=C/SN(C)S
product: CCC/C=[S+]\N(C)[S-]
reaction energy: +21.4 ± 2.1 kcal/mol
barrier: 23.6 ± 0.6 kcal/mol

reactant: CC/C=C/SN(C)S
product: C=NS.CCCC=S
reaction energy: +8.0 ± 0.6 kcal/mol
barrier: 39.0 ± 0.6 kcal/mol

reactant: CC/C=C/SN(C)S
product: C/C=C\C=S.CNS
reaction energy: +8.5 ± 0.6 kcal/mol
barrier: 61.6 ± 0.6 kcal/mol

---

reactant: CCC1(C)CN1SC
product: C=S.CCC1(C)CN1
reaction energy: +17.0 ± 0.6 kcal/mol
barrier: 52.9 ± 0.6 kcal/mol

reactant: CCC1(C)CN1SC
product: C=C(CC)CNSC
reaction energy: -8.8 ± 0.6 kcal/mol
barrier: 55.2 ± 0.6 kcal/mol